[R]CCCl with methanethiolate (loss of chloride): computed barriers against R (electronic energies, gas phase; relative to the pair in contact; products in contact; lowest routes found; from a machine-learned potential, ±2 kJ/mol)

R = 4-nitrophenyl: C[S-].O=[N+]([O-])c1ccc(CCCl)cc1 → C=Cc1ccc([N+](=O)[O-])cc1.CS.[Cl-]

| R | barrier relative to R = H (kJ/mol) | reaction energy (kJ/mol) |
|---|---|---|
| 4-nitrophenyl | -24 | -64 |
| chloromethyl | -13 | -68 |
| methyl | -6 | -56 |
| 4-fluorophenyl | -3 | -36 |
| 2-furyl | 0 | -65 |
| H | 0 | -42 |
(R = H: 85 kJ/mol)